Computed reactions and their energies (gas phase, no zero-point energy; products apart; closed-shell steps only; ±2 kJ/mol)

COC(=S)CC(=O)O
- C=C(S)OC.O=C=O: ΔE = 41 kJ/mol
- CO/C(S)=C\C(=O)O: ΔE = 63 kJ/mol
- CO/C(S)=C/C(=O)O: ΔE = 31 kJ/mol
- CO.O=C1CC(=S)O1: ΔE = 145 kJ/mol
- COC(=S)C=C(O)O: ΔE = 26 kJ/mol
- COC(C)=S.O=C=O: ΔE = -34 kJ/mol

---

COC(=S)CCCl
- CSC(=O)CCCl: ΔE = -57 kJ/mol
- C=CC(=S)OC.Cl: ΔE = 71 kJ/mol
- CO/C(S)=C\CCl: ΔE = 72 kJ/mol
- CO.S=C=CCCl: ΔE = 153 kJ/mol
- C=O.S=CCCCl: ΔE = 123 kJ/mol
- Cl.S=C1CCCO1: ΔE = 3 kJ/mol

---

C#CCC(=S)OCO
- C#CCC(=O)S.C=O: ΔE = 59 kJ/mol
- C#CCC(O)=S.C=O: ΔE = 72 kJ/mol
- OCOc1cccs1: ΔE = -139 kJ/mol
- C#CCC1(S)OCO1: ΔE = 89 kJ/mol
- C=C=CC(=S)OCO: ΔE = -21 kJ/mol

---

CC(=S)OCN(C)C
- CC=S.CN(C)C=O: ΔE = 26 kJ/mol
- CN1COC(C)(S)C1: ΔE = 1 kJ/mol
- C=NC.CSC(C)=O: ΔE = 27 kJ/mol
- C=C=S.CN(C)CO: ΔE = 151 kJ/mol
- C=NC.COC(C)=S: ΔE = 85 kJ/mol